Lowest calculated barriers found (gas phase, electronic energies; relative to separate molecules; from a machine-learned potential)

# C=NC(C)=C=O.SN1CCOC1
1. C/N=C(/C)C(=O)SN1CCOC1; barrier 24.6 ± 0.8 kcal/mol   reaction energy -37.6 ± 0.8 kcal/mol
2. C=NC(C)(C=O)SN1CCOC1; barrier 34.0 ± 2.2 kcal/mol   reaction energy -25.9 ± 0.8 kcal/mol
3. C/C(C=O)=N/CC1CN(S)CO1; barrier 47.9 ± 2.2 kcal/mol   reaction energy -30.2 ± 0.8 kcal/mol